Calculated reaction energies (gas phase, electronic energies; products apart; from a machine-learned potential)

From C/C=N/C(C)(N)C(C)(N)N

| product | reaction energy (kcal/mol) | kind |
|---|---|---|
| CC(=N)N.CC/N=C(\C)N | 4 ± 1 |  |
| C/C=N/C(C)(N)C(C)=N.N | 12 ± 1 | loss of ammonia |
| CC#N.CC(N)C(C)(N)N | 4 ± 1 |  |

From C=C(O)N1CCN=NC1

| product | reaction energy (kcal/mol) | kind |
|---|---|---|
| C=C([O-])N1CCN=[NH+]C1 | 28 ± 2 | [1,5] hydrogen shift |
| C1CNCN=N1.C=C=O | 17 ± 1 | loss of ketene |
| CC(=O)N1CC=NNC1 | -32 ± 1 |  |
| C=N/N=C\CNC(=C)O | 3 ± 1 |  |

From CN(S)C1(C)CC(=S)O1

| product | reaction energy (kcal/mol) | kind |
|---|---|---|
| C/C(CC(O)=S)=[N+](\C)[S-] | -10 ± 1 |  |